[1,3] hydrogen shift: 25 computed examples (gas phase, electronic energies; closed-shell steps only; machine-learned potential)

barrier, reaction energy in kJ/mol
CC(N)(CN)C(=S)CN>>CC(N)(CN)/C(S)=C\N  237 ± 3  -6 ± 3
C=CC=C=C(O)OC[SiH3]>>C=C/C=C/C(=O)OC[SiH3]  148 ± 3  -186 ± 3
CC1(C#CCl)CN1N>>CC1(C#CCl)[CH-]N1[NH3+]  265 ± 2  258 ± 2
N=C(C[SiH3])C(N)=O>>N=C(O)C(=N)C[SiH3]  208 ± 2  62 ± 2
C=C=N[SiH2]/C(C)=N/CN(C)C>>C=C=N/[SiH]=C(\C)NCN(C)C  207 ± 3  73 ± 3
CC(=O)Nc1cc(=O)c2ccccc2o1>>C/C(O)=N\c1cc(=O)c2ccccc2o1  179 ± 4  38 ± 4
BNOC(=N)OC(=S)CC>>BNOC(=N)O/C(S)=C/C  268 ± 3  37 ± 3
CC1(C)[C@@H](O)[C@@]1(C)C(P)=S>>CC1(C)[C@@H](O)[C@@]1(C)C(=P)S  153 ± 3  3 ± 3
NOCC1=CSPC1S>>[NH3+]O/C=C1/[CH-]SPC1S  265 ± 3  263 ± 3
C=C(C)C(C)(C)C(=O)C(C)S>>C=C(C)C(C)(C)/C(O)=C(\C)S  299 ± 3  43 ± 3
CS(=O)(=O)CC(=N)C(N)=O>>CS(=O)(O)=CC(=N)C(N)=O  279 ± 3  158 ± 3
CS(=O)(=O)CC(=N)C(N)=O>>C=S(=O)(O)CC(=N)C(N)=O  301 ± 3  202 ± 3
C=CC(=N)CS(C)=O>>C=C/C([NH-])=C/[S+](C)O  203 ± 2  106 ± 2
O=C(F)O/C(S)=C\F>>O=C(F)OC(=S)CF  232 ± 2  -18 ± 2
CC(=O)NC(=N)CC(N)=O>>CC(=O)N/C(N)=C\C(N)=O  226 ± 3  -19 ± 3
CC=N>>C=CN  286 ± 1  13 ± 1
COC/C(NN)=C(/C)N>>COCC(NN)C(C)=N  279 ± 3  -11 ± 3
C#CC(C)(C)C(S)=C=CC>>C#CC(C)(C)C(=S)/C=C/C  195 ± 3  -68 ± 3
C=CC(=N)CS(C)=O>>C=CC(=N)C[S+]([CH2-])O  221 ± 2  124 ± 2
CN(C)C(=N)CS(C)(=O)=O>>C=S(=O)(O)CC(=N)N(C)C  271 ± 3  175 ± 3
C=C=C(C=C)C=O>>C=CC(=C=O)C=C  231 ± 1  -40 ± 1
CC(=N)CC#N>>C=C(N)CC#N  295 ± 2  13 ± 2
CNC/C(C)=C(\S)SSC>>CNC/C(C)=C(\[S-])[SH+]SC  163 ± 3  155 ± 3
C=C=NC(=O)OC1N=C1N>>C=C=NC(=O)OC1NC1=N  344 ± 3  52 ± 3
C#CC(=N)CS(C)=O>>C#CC(=N)C[S+]([CH2-])O  217 ± 2  119 ± 2